Calculated start, saddle point and product (gas phase, electronic energies; from a machine-learned potential, ±0.6 kcal/mol)

CC(C)C(O)(O)CCN → CC(C)C(=O)CCN.O (loss of water)

Reactant (Å):
C -0.19 -0.41 -0.69
O -0.91 -0.30 -1.89
O 0.71 -1.48 -0.86
C -1.18 -0.74 0.44
C 0.57 0.90 -0.48
C 1.49 1.18 -1.66
C -0.36 2.09 -0.24
C -0.56 -0.85 1.83
N 0.41 -1.96 1.87
H -0.94 -1.19 -2.26
H 0.91 -1.82 0.03
H -1.66 -1.69 0.18
H -1.96 0.02 0.45
H 1.19 0.76 0.41
H 2.12 0.32 -1.88
H 0.91 1.41 -2.55
H 2.14 2.03 -1.44
H -0.94 1.99 0.67
H -1.05 2.19 -1.08
H 0.22 3.01 -0.17
H -1.35 -0.97 2.57
H -0.02 0.06 2.07
H -0.08 -2.85 1.92
H 0.99 -1.91 2.70

Transition state (Å), 41.5 kcal/mol above it:
C -0.28 -0.22 -0.63
O -0.82 -0.47 -1.81
O 0.88 -1.36 -0.79
C -1.13 -0.65 0.57
C 0.46 1.11 -0.47
C 1.37 1.37 -1.66
C -0.55 2.25 -0.33
C -0.37 -1.05 1.83
N 0.25 -2.37 1.62
H 0.15 -1.40 -1.68
H 0.76 -2.02 -0.07
H -1.74 -1.49 0.22
H -1.82 0.16 0.78
H 1.07 1.06 0.44
H 2.10 0.57 -1.79
H 0.78 1.43 -2.57
H 1.91 2.31 -1.52
H -1.12 2.19 0.59
H -1.25 2.22 -1.17
H -0.03 3.20 -0.35
H -1.05 -1.04 2.68
H 0.42 -0.34 2.03
H -0.46 -3.09 1.68
H 0.93 -2.57 2.34

Product (Å), at +1.7 kcal/mol:
C -0.65 -0.15 -0.64
O -0.75 -0.79 -1.67
O 1.95 -2.18 -0.94
C -1.50 -0.50 0.56
C 0.32 1.01 -0.51
C 1.12 1.21 -1.79
C -0.42 2.29 -0.11
C -0.68 -0.79 1.81
N 0.27 -1.87 1.54
H 1.29 -2.04 -1.62
H 1.47 -2.01 -0.11
H -2.09 -1.37 0.29
H -2.19 0.32 0.77
H 1.02 0.75 0.29
H 1.69 0.32 -2.04
H 0.46 1.43 -2.63
H 1.81 2.05 -1.67
H -0.91 2.19 0.86
H -1.18 2.54 -0.85
H 0.28 3.12 -0.05
H -1.37 -1.03 2.63
H -0.12 0.09 2.11
H -0.22 -2.73 1.34
H 0.85 -2.05 2.34

Changing bonds at start, saddle and product (Å; atoms numbered as listed): C1–O3 1.41, 1.63, 3.31; O2–H10 0.96, 1.35, 2.40; O3–H10 2.19, 1.15, 0.96